Ring closure (ring of 6), calculated (gas phase, no zero-point energy)

barrier, reaction energy in kcal/mol
C/C=C(C)\N=C(\N)C#CO → CC1=NC(N)=C=C(O)C1C: 21.8 ± 0.7, -15.7 ± 0.7
C=C/C=C(/OCF)C(N)=O → [O-]C1=C(OCF)C=CC[NH2+]1: 44.8 ± 0.7, 24.9 ± 0.7
C#C/C=C(\C=C)NC → CNC1=CCC=C=C1: 38.6 ± 0.6, 13.9 ± 0.6
C#C/N=C(\C#CC)SC → CSC1=C=C(C)C=C=N1: 23.7 ± 0.6, 1.0 ± 2.1
C=C/C=C(/OCF)C(N)=O → NC1=C(OCF)C=CCO1: 29.4 ± 0.7, 12.3 ± 0.7
C=CSC(=O)C1=C(CBr)S1 → [O-]C1=C2SC2(CBr)CC=[S+]1: 26.9 ± 0.8, 12.0 ± 0.7